[R]C(=C)C with methanethiol (addition): calculated barriers for 9 substituents R (gas phase, no zero-point energy; relative to separate molecules; lowest routes found; machine-learned potential)

R = formyl: C=C(C)C=O.CS → CSCC(C)C=O

barrier, reaction energy (eV)
4-chlorophenyl: 2.14 ± 0.04, -0.87 ± 0.04
chloro: 2.24 ± 0.02, -0.96 ± 0.02
chloromethyl: 2.11 ± 0.02, -0.98 ± 0.02
dihydroxyboryl: 1.98 ± 0.03, -0.94 ± 0.02
formyl: 2.23 ± 0.02, -0.76 ± 0.02
phenyl: 2.35 ± 0.03, -0.89 ± 0.03
H: 2.05 ± 0.02, -0.99 ± 0.02
allyl: 2.14 ± 0.03, -0.91 ± 0.02
4-pyridyl: 2.37 ± 0.03, -0.86 ± 0.03